Easiest reactions found, calculated (gas phase, no zero-point energy; reactants and products apart; closed-shell steps only)

{
  "reactant": "CC1C=NC(C)(C)C1",
  "reactions_kcal_mol": [
    {
      "product": "C=C(C)CC(C)C=N",
      "barrier": 71,
      "reaction_energy": 18,
      "error": 1
    },
    {
      "product": "C.CC1=CN=C(C)C1",
      "barrier": 75,
      "reaction_energy": 15,
      "error": 1,
      "type": "loss of methane"
    },
    {
      "product": "CC1[C]NC(C)(C)C1",
      "barrier": 78,
      "reaction_energy": 33,
      "error": 1,
      "type": "[1,2] hydrogen shift"
    },
    {
      "product": "[C-]#[N+]C(C)(C)CCC",
      "barrier": 80,
      "reaction_energy": 17,
      "error": 1
    },
    {
      "product": "CC(C)=CN=C(C)C",
      "barrier": 90,
      "reaction_energy": 13,
      "error": 1
    },
    {
      "product": "C=CC(C)N=C(C)C",
      "barrier": 104,
      "reaction_energy": 21,
      "error": 1
    }
  ]
}

* * *

{
  "reactant": "NCC(CF)C[SiH2]O",
  "reactions_kcal_mol": [
    {
      "product": "O[Si@@H]1C[C@H](CF)CN1.[H][H]",
      "barrier": 45,
      "reaction_energy": -4,
      "error": 1,
      "type": "loss of hydrogen"
    },
    {
      "product": "C=C(CN)C[SiH2]O.F",
      "barrier": 66,
      "reaction_energy": 10,
      "error": 1,
      "type": "loss of hydrogen fluoride"
    },
    {
      "product": "C[C@@H](CN)C[Si@@H](O)F",
      "barrier": 68,
      "reaction_energy": -59,
      "error": 1
    },
    {
      "product": "C=C(CF)C[SiH2]O.N",
      "barrier": 74,
      "reaction_energy": 13,
      "error": 1,
      "type": "loss of ammonia"
    },
    {
      "product": "CC(CN)C[F+][SiH2][O-]",
      "barrier": 74,
      "reaction_energy": 31,
      "error": 1
    },
    {
      "product": "C=N.O[SiH2]CCCF",
      "barrier": 108,
      "reaction_energy": 24,
      "error": 1
    }
  ]
}

* * *

{
  "reactant": "C=C(/N=N/CN)SN",
  "reactions_kcal_mol": [
    {
      "product": "NCN1CC(SN)=N1",
      "barrier": 36,
      "reaction_energy": 3,
      "error": 1,
      "type": "ring closure (ring of 4)"
    },
    {
      "product": "C/C(=N\\N=C/N)SN",
      "barrier": 57,
      "reaction_energy": -29,
      "error": 2,
      "type": "[1,5] hydrogen shift"
    },
    {
      "product": "C=C(N/N=C/N)SN",
      "barrier": 61,
      "reaction_energy": -11,
      "error": 1,
      "type": "[1,3] hydrogen shift"
    },
    {
      "product": "C=N/N=C(\\CN)SN",
      "barrier": 71,
      "reaction_energy": -12,
      "error": 2,
      "type": "[1,5] shift of a group"
    }
  ]
}

* * *

{
  "reactant": "C/C=C(\\CCO)OC",
  "reactions_kcal_mol": [
    {
      "product": "C=C(CC)OC.C=O",
      "barrier": 43,
      "reaction_energy": 19,
      "error": 1,
      "type": "loss of formaldehyde"
    },
    {
      "product": "C=C/C(=C\\C)OC.O",
      "barrier": 68,
      "reaction_energy": 11,
      "error": 1,
      "type": "loss of water"
    },
    {
      "product": "CC(C)C(=O)CCO",
      "barrier": 73,
      "reaction_energy": -24,
      "error": 1,
      "type": "[1,3] shift of a group"
    },
    {
      "product": "CC#CCCO.CO",
      "barrier": 80,
      "reaction_energy": 30,
      "error": 1,
      "type": "loss of methanol"
    },
    {
      "product": "CO[C@@H]1CCO[C@@H]1C",
      "barrier": 88,
      "reaction_energy": -5,
      "error": 1
    },
    {
      "product": "C/C=C(\\C)OC.C=O",
      "barrier": 97,
      "reaction_energy": 20,
      "error": 1,
      "type": "loss of formaldehyde"
    }
  ]
}

* * *

{
  "reactant": "CC#CC1(CC)C=C(C)CO1",
  "reactions_kcal_mol": [
    {
      "product": "C/C=C1/[C@@H]2C(C)=CO[C@]12CC",
      "barrier": 49,
      "reaction_energy": 4,
      "error": 1
    },
    {
      "product": "CCC1=C=C(C)OCC(C)=C1",
      "barrier": 66,
      "reaction_energy": 9,
      "error": 2,
      "type": "[1,3] shift of a group"
    }
  ]
}

* * *

{
  "reactant": "CNC#N.CNc1n[nH]c(=O)o1",
  "reactions_kcal_mol": [
    {
      "product": "CN=C=NC1(O)NN=C(NC)O1",
      "barrier": 35,
      "reaction_energy": 12,
      "error": 1,
      "type": "addition"
    }
  ]
}

* * *

{
  "reactant": "O=C=O.[O-][N+]1=NCC1",
  "reactions_kcal_mol": [
    {
      "product": "O=C1CCN=[N+]([O-])O1",
      "barrier": 63,
      "reaction_energy": 27,
      "error": 2
    },
    {
      "product": "O=C1OCCN=[N+]1[O-]",
      "barrier": 70,
      "reaction_energy": 14,
      "error": 1
    }
  ]
}

* * *

{
  "reactant": "[SiH3]C1C=NC2(CC2)ON1",
  "reactions_kcal_mol": [
    {
      "product": "N=C/C=N\\C1(O[SiH3])CC1",
      "barrier": 35,
      "reaction_energy": -46,
      "error": 1
    },
    {
      "product": "C=C.O=C=N/C=C\\N[SiH3]",
      "barrier": 37,
      "reaction_energy": -53,
      "error": 1,
      "type": "loss of ethylene"
    },
    {
      "product": "[SiH3]N1C=CNOC12CC2",
      "barrier": 46,
      "reaction_energy": -9,
      "error": 1,
      "type": "[1,3] shift of a group"
    },
    {
      "product": "CCC1=NC=C([SiH3])NO1",
      "barrier": 50,
      "reaction_energy": -20,
      "error": 1
    },
    {
      "product": "[O-][NH+]1C([SiH3])C=NC12CC2",
      "barrier": 66,
      "reaction_energy": 15,
      "error": 2,
      "type": "[1,2] shift of a group"
    }
  ]
}